Calculated barriers (electronic energies, gas phase; relative to separate molecules; closed-shell steps only; machine-learned potential)

Reactions of BCONCBr.C#CC1=CON1
* NC(=C=CBCONCBr)C=O, activation energy 69 ± 4 kJ/mol
* BCON(CBr)[C@H]1ON[C@@H]1C#C, activation energy 188 ± 4 kJ/mol  (addition)

Reactions of FC#COCCCl
* C=CCl.O=C=CF, activation energy 148 ± 2 kJ/mol
* F/C=[C-]/[O+]=C\CCl, activation energy 229 ± 2 kJ/mol  ([1,4] hydrogen shift)
* C=CCl.OC#CF, activation energy 279 ± 2 kJ/mol
* C=COC#CF.Cl, activation energy 290 ± 2 kJ/mol  (loss of hydrogen chloride)

Reactions of C/C(F)=N/N.N[C@H]1C(S)[C@@H]1N
* C[C@](F)(NN)SC1[C@H](N)[C@H]1N, activation energy 157 ± 3 kJ/mol  (addition)
* C[C@@]1(F)[C@@H](S)[C@H](N)[C@@H](N)N1N, activation energy 210 ± 3 kJ/mol

Reactions of CCN1CCCC=N1
* C=C.[CH-]1CCCN=[NH+]1, activation energy 262 ± 2 kJ/mol  (loss of ethylene)
* C=C.C=C/N=N/CC, activation energy 265 ± 3 kJ/mol  (retro-[4+2] cycloaddition)
* C/C=N/CCCC=N, activation energy 301 ± 3 kJ/mol
* CC[NH+]1C[CH-]CC=N1, activation energy 315 ± 2 kJ/mol  (hydrogen shift)
* C=CC/C=N\NCC, activation energy 329 ± 9 kJ/mol
* CCN1CCC[C]N1, activation energy 336 ± 2 kJ/mol  ([1,2] hydrogen shift)
* C1=CN=NCC1.CC, activation energy 350 ± 9 kJ/mol  (loss of ethane)
* C=CCC/N=N/CC, activation energy 357 ± 2 kJ/mol
* C=CNN(C=C)CC, activation energy 386 ± 2 kJ/mol

Reactions of F[C@H]1NC[C@H]2C[C@H]21
* C1=NC[C@H]2C[C@@H]12.F, activation energy 140 ± 2 kJ/mol  (loss of hydrogen fluoride)
* C=CC(C=N)CF, activation energy 347 ± 2 kJ/mol
* C=NC(F)C1CC1, activation energy 461 ± 2 kJ/mol

Reactions of CC(=S)[C@](C)(O)[C@@H](C)O
* C[C@H]1O[C@](C)(S)[C@]1(C)O, activation energy 167 ± 3 kJ/mol
* C/C(O)=C(\C)S.CC=O, activation energy 183 ± 3 kJ/mol  (loss of acetaldehyde)
* C=C(S)[C@](C)(O)[C@@H](C)O, activation energy 271 ± 3 kJ/mol  ([1,3] hydrogen shift)
* C=CC(C)(O)C(C)=S.O, activation energy 321 ± 3 kJ/mol  (loss of water)
* CC=S.C[C@H]1O[C@]1(C)O, activation energy 333 ± 3 kJ/mol